Calculated reaction path (gas phase, no zero-point energy; ±0.5 kcal/mol)

C/C(=C/O)P(C)N → C/P=C(\C)C=O.N (loss of ammonia)

Reactant (Å):
C -1.53 -1.28 0.14
C -0.62 -0.29 -0.53
C -1.12 0.55 -1.44
O -0.47 1.48 -2.17
P 1.15 -0.46 -0.18
C 1.10 -0.54 1.66
N 1.69 1.15 -0.46
H -1.61 -1.11 1.21
H -1.17 -2.31 0.00
H -2.53 -1.23 -0.29
H -2.18 0.53 -1.68
H 0.45 1.52 -1.84
H 0.52 0.27 2.09
H 2.13 -0.49 2.03
H 0.68 -1.49 1.98
H 1.41 1.84 0.23
H 2.68 1.21 -0.62

Transition state (Å), 26.5 kcal/mol above it:
C -1.68 -0.80 0.42
C -0.66 -0.41 -0.63
C -1.09 0.28 -1.80
O -0.34 0.99 -2.50
P 1.03 -0.56 -0.54
C 1.28 -1.14 1.18
N 1.51 1.58 -0.13
H -1.73 -0.08 1.24
H -1.48 -1.78 0.85
H -2.67 -0.83 -0.04
H -2.16 0.21 -2.07
H 1.04 1.89 -0.98
H 0.67 -0.61 1.91
H 2.33 -1.05 1.45
H 1.02 -2.20 1.22
H 1.03 1.99 0.67
H 2.47 1.89 -0.14

Product (Å), at 23.5 kcal/mol:
C -1.67 -0.94 0.21
C -0.67 -0.54 -0.84
C -1.23 -0.04 -2.11
O -0.62 0.61 -2.94
P 1.00 -0.62 -0.73
C 1.24 -1.29 0.96
N 1.61 2.21 0.71
H -1.72 -0.20 1.01
H -1.41 -1.89 0.68
H -2.67 -1.04 -0.21
H -2.29 -0.29 -2.29
H 1.27 2.35 -0.23
H 0.81 -0.61 1.70
H 2.31 -1.38 1.16
H 0.79 -2.27 1.06
H 1.20 2.92 1.29
H 2.61 2.40 0.69

Bond lengths, start to saddle to product (Å; atoms in order): O4-H12 0.97, 2.25, 3.73; P5-N7 1.73, 2.23, 3.24; N7-H12 1.89, 1.02, 1.01